Calculated reaction path (gas phase, no zero-point energy; ±2 kJ/mol)

FC1(F)[C@@H]2[C@@H](Cl)[C@@H]21 → FC(F)=C/C=C/Cl

Reactant (Å):
F -0.41 0.43 2.05
C -0.27 -0.43 1.01
F -0.47 -1.67 1.48
C -0.78 -0.12 -0.32
C 0.18 0.96 -0.65
Cl 0.54 1.16 -2.36
C 0.75 -0.26 -0.02
H -1.40 -0.70 -0.98
H 0.17 1.91 -0.14
H 1.47 -0.95 -0.40

Transition state (Å), 188 kJ/mol above it:
F -0.56 0.55 1.84
C -0.36 -0.50 1.02
F 0.09 -1.52 1.77
C -1.04 -0.75 -0.19
C 0.50 0.95 -0.79
Cl 1.36 1.35 -2.20
C 0.48 -0.35 -0.29
H -1.78 -0.06 -0.58
H -0.14 1.72 -0.40
H 1.25 -1.07 -0.50

Product (Å), at -107 kJ/mol:
F -1.62 -0.58 2.45
C -0.66 -0.64 1.55
F 0.23 -1.54 1.90
C -0.61 0.11 0.46
C 0.53 0.75 -1.60
Cl 1.81 0.63 -2.74
C 0.48 0.00 -0.50
H -1.41 0.81 0.30
H -0.22 1.49 -1.86
H 1.26 -0.72 -0.30

Bond lengths, start to saddle to product (Å; atoms in order): C2–C7 1.46, 1.56, 2.43; C4–C5 1.48, 2.37, 2.44


C=[N+]([O-])[O-].CC(=O)NB(O)O → CC([O-])(C[N+](=O)[O-])NB(O)O (addition)

Reactant (Å):
C -1.42 1.27 -0.59
C -1.32 0.42 0.64
O -2.33 0.10 1.28
N -0.08 -0.00 0.97
B 0.17 -0.91 2.07
O 1.46 -1.29 2.32
O -0.84 -1.38 2.84
H -0.60 1.98 -0.66
H -2.39 1.77 -0.60
H -1.33 0.63 -1.47
H 0.69 0.35 0.36
H 1.47 -1.90 3.06
H -1.66 -0.97 2.49
C 1.33 -0.53 -2.29
N 1.36 0.75 -1.97
O 1.02 1.66 -2.79
O 1.73 1.10 -0.77
H 1.03 -0.78 -3.29
H 1.66 -1.23 -1.55

Transition state (Å), 77 kJ/mol above it:
C -1.19 1.45 -0.71
C -0.81 0.17 -0.01
O -1.72 -0.68 0.22
N 0.21 0.33 0.97
B 0.36 -0.55 2.07
O 1.46 -0.38 2.90
O -0.54 -1.53 2.34
H -0.32 2.02 -1.03
H -1.77 2.05 -0.01
H -1.80 1.23 -1.58
H 1.00 0.88 0.66
H 1.42 -1.05 3.59
H -1.20 -1.46 1.60
C 0.28 -0.69 -1.52
N 1.19 0.25 -1.98
O 0.91 0.93 -2.99
O 2.21 0.49 -1.30
H -0.47 -0.95 -2.26
H 0.73 -1.46 -0.92

Product (Å), at 45 kJ/mol:
C -1.14 1.38 -0.64
C -0.58 0.02 -0.21
O -1.54 -0.86 0.11
N 0.38 0.23 0.88
B 0.33 -0.47 2.11
O 1.33 -0.22 3.06
O -0.65 -1.36 2.39
H -0.36 2.10 -0.90
H -1.73 1.76 0.19
H -1.80 1.25 -1.51
H 1.17 0.81 0.67
H 1.14 -0.76 3.82
H -1.20 -1.33 1.53
C 0.18 -0.63 -1.44
N 1.17 0.25 -2.09
O 0.83 0.85 -3.11
O 2.26 0.40 -1.55
H -0.56 -0.88 -2.19
H 0.71 -1.50 -1.06

Changing bonds at start, saddle and product (Å; atoms numbered as listed): C2–C14 4.06, 2.05, 1.58


CSNSC(N)=C=O → CSN=S.NC#CO

Reactant (Å):
C 1.16 -1.15 2.20
S 1.50 -0.22 0.71
N 0.71 -1.23 -0.42
S -0.94 -0.94 -0.78
C -1.06 0.75 -1.18
N -1.31 1.76 -0.22
C -0.94 0.96 -2.49
O -0.90 1.12 -3.64
H 1.60 -0.58 3.02
H 1.62 -2.13 2.15
H 0.09 -1.23 2.35
H 1.27 -1.34 -1.25
H -1.91 2.50 -0.56
H -0.47 2.14 0.18

Transition state (Å), 223 kJ/mol above it:
C 1.71 -0.29 1.61
S 2.43 -0.52 -0.02
N 1.18 -1.23 -0.96
S -0.28 -1.49 -0.35
C -1.48 0.64 -0.71
N -2.52 0.82 0.13
C -0.67 0.77 -1.65
O 0.32 0.55 -2.39
H 2.50 0.18 2.19
H 1.43 -1.24 2.05
H 0.84 0.37 1.56
H 0.87 -0.34 -1.95
H -3.43 0.63 -0.24
H -2.47 1.58 0.78

Product (Å), at 196 kJ/mol:
C 1.38 -1.12 2.05
S 1.96 -0.66 0.42
N 1.02 -1.47 -0.64
S -0.15 -2.46 -0.23
C -1.22 1.54 -1.11
N -1.97 2.21 -0.18
C -0.54 0.91 -1.88
O 0.19 0.25 -2.75
H 2.01 -0.58 2.75
H 1.47 -2.19 2.19
H 0.34 -0.82 2.15
H 0.64 -0.47 -2.27
H -2.96 2.12 -0.34
H -1.72 3.18 -0.10

Bond lengths, start to saddle to product (Å; atoms in order): N3–H12 1.01, 1.37, 1.95; S4–C5 1.74, 2.47, 4.24; O8–H12 4.06, 1.13, 0.97